[R]c1ccccc1 with hydrogen bromide (addition): computed barriers for 6 substituents R (gas phase, electronic energies; relative to separate molecules; lowest routes found; ±3 kJ/mol)

R = oxiranyl: Br.c1ccc(C2CO2)cc1 → Br[C@H]1C=C[C@H]([C@@H]2CO2)C=C1

barrier, kJ/mol
Br.CC(C)(C)c1ccccc1 → CC(C)(C)[C@H]1C=C[C@H](Br)C=C1: 160
Br.OB(O)c1ccccc1 → OB(O)[C@H]1C=C[C@H](Br)C=C1: 164
Br.[SiH3]c1ccccc1 → [SiH3][C@H]1C=C[C@H](Br)C=C1: 166
Br.c1ccc(C2CO2)cc1 → Br[C@H]1C=C[C@H]([C@@H]2CO2)C=C1: 173
Br.Clc1ccccc1 → Cl[C@H]1C=C[C@H](Br)C=C1: 180
Br.C#Cc1ccccc1 → C#C[C@H]1C=C[C@H](Br)C=C1: 180